[1,4] hydrogen shift, calculated (gas phase, no zero-point energy; closed-shell steps only; machine-learned potential, ±0.03 eV)

(barrier, reaction energy; eV)
- CSC(S)C(=O)NO → CSC([S-])C(=O)[NH2+]O: 1.34, 1.26
- CC1(N)C=C(Cl)NC1=O → CC1([NH3+])C=C(Cl)N=C1[O-]: 2.32, 1.28
- C=c1snc(NC)c1=C → C=[NH+][C-]1NSC(=C)C1=C: 2.34, 1.92
- C[C@@H]1C=NS[C@H]1CSN → CC1=CN=[SH]C1CSN: 2.40, 1.85
- CCO/C=C(/N)F → C/C=[O+]/[CH-]C(N)F: 2.54, 1.75
- C=C=NC(C)C=O → CC#[N+]/C(C)=C\[O-]: 2.65, 0.44